Computed activation energies (gas phase, no zero-point energy; relative to separate molecules; from a machine-learned potential)

Reactions of CNC.N#CC(=O)O

| product | barrier (kcal/mol) | kind |
|---|---|---|
| CN(C)C(O)(O)C#N | 25 ± 1 | addition |
| CN(C)C(=O)C#N.O | 30 ± 1 |  |
| CN(C)C(=N)C(=O)O | 35 ± 1 | addition |
| CNC(O)(C#N)OC | 62 ± 1 |  |

Reactions of CNC.N#CC1CC1

| product | barrier (kcal/mol) | kind |
|---|---|---|
| CN(C)C(=N)C1CC1 | 46 ± 1 | addition |

Reactions of CNC.N#CC#N

| product | barrier (kcal/mol) | kind |
|---|---|---|
| CN(C)C(=N)C#N | 36 ± 1 | addition |
| C/N=C(/C#N)NC | 66 ± 1 |  |
| CN(C)N=C=C=N | 86 ± 1 | addition |

Reactions of C#N.CNC

| product | barrier (kcal/mol) | kind |
|---|---|---|
| CN(C)C=N | 46 ± 1 | addition |
| C=NN(C)C | 65 ± 1 | addition |
| C/N=C\NC | 76 ± 1 |  |
| CNCC=N | 92 ± 1 | addition |

Reactions of CN(C)C#N.CNC

| product | barrier (kcal/mol) | kind |
|---|---|---|
| CN(C)C(=N)N(C)C | 42 ± 1 | addition |
| CN(C)/N=[C-]\[NH+](C)C | 61 ± 1 | addition |
| CN(C)[C]NN(C)C | 72 ± 2 | addition |
| C/N=C(\NC)N(C)C | 74 ± 1 |  |
| CNCC(=N)N(C)C | 91 ± 1 | addition |

Reactions of CNC.COCC#N

| product | barrier (kcal/mol) | kind |
|---|---|---|
| CNC.COC=C=N | 42 ± 1 | hydrogen shift, carried by another molecule |
| COCC(=N)N(C)C | 49 ± 1 | addition |
| C#N.COCN(C)C | 64 ± 1 |  |
| C/N=C(/COC)NC | 77 ± 1 |  |

Reactions of C#N.CBC

| product | barrier (kcal/mol) | kind |
|---|---|---|
| C=NB(C)C | 12 ± 1 | addition |
| CB(C)C#N.[H][H] | 24 ± 1 |  |
| CB/N=C\C | 25 ± 1 |  |
| C.CBC#N | 29 ± 1 |  |

Reactions of CBC.N#CCc1ccccc1

| product | barrier (kcal/mol) | kind |
|---|---|---|
| CB(C)/N=C\Cc1ccccc1 | 9 ± 1 | addition |
| CB(C)C1C=CCC(CC#N)=C1 | 42 ± 1 | addition |